Calculated reactions, lowest barriers found (gas phase, electronic energies; relative to separate molecules; products in contact; closed-shell steps only; machine-learned potential)

C=CCCC(C=C)COC

| product | barrier (eV) | reaction energy (eV) |
|---|---|---|
| COCC1CC=CCCC1 | 2.16 ± 0.02 | -0.81 ± 0.02 |
| COCC1C=CCCCC1 | 4.43 ± 0.02 | -0.78 ± 0.02 |

C1CCSC1.O=C1CON1

| product | barrier (eV) | reaction energy (eV) |
|---|---|---|
| C1=[S+]CCC1.[NH-]OCC=O | 2.74 ± 0.09 | 2.15 ± 0.09 |

CP(C)/N=C/S.N/N=C\C(=O)S

| product | barrier (eV) | reaction energy (eV) |
|---|---|---|
| CP(C)N(C=S)C(O)(S)/C=N\N | 0.81 ± 0.04 | -0.24 ± 0.04 |
| CP(C)N(CS)C(N=N)C(=O)S | 1.91 ± 0.04 | 0.02 ± 0.04 |
| CP(C)NC(S)N/N=C\C(=O)S | 2.17 ± 0.04 | -0.64 ± 0.04 |